Calculated reactions, lowest barriers found (gas phase, no zero-point energy; products apart; closed-shell steps only; from a machine-learned potential)

C=C=C1CCCN1CO

| product | barrier (kJ/mol) | reaction energy (kJ/mol) | kind |
|---|---|---|---|
| C=CC1=NCCC1.C=O | 108 ± 3 | -9 ± 3 | loss of formaldehyde |
| C=C[C-]1CCC/[N+]1=C\O | 164 ± 3 | 58 ± 3 | [1,4] hydrogen shift |
| C=C=C1CCCN1.C=O | 196 ± 3 | 91 ± 3 | loss of formaldehyde |
| CC#CCCC/N=C/O | 209 ± 3 | -12 ± 3 |  |


C=C1C=CC1S

| product | barrier (kJ/mol) | reaction energy (kJ/mol) | kind |
|---|---|---|---|
| C=C=C/C=C/S | 145 ± 2 | 7 ± 2 | ring opening |
| CC1=C[C@@H]2S[C@H]12 | 203 ± 2 | 30 ± 2 |  |
| SCC1=CC=C1 | 273 ± 9 | 147 ± 2 | [1,5] shift of a group |
| C=C/C=C\C=S | 284 ± 2 | -60 ± 2 |  |
| CC1=CC=C1S | 346 ± 2 | 123 ± 2 | [1,5] hydrogen shift |


C=C1CC(F)=C1C

| product | barrier (kJ/mol) | reaction energy (kJ/mol) | kind |
|---|---|---|---|
| C=C=C(C)C(=C)F | 174 ± 2 | 22 ± 2 | ring opening |
| CC1=CC(F)=C1C | 350 ± 2 | 145 ± 2 | [1,3] hydrogen shift |


C=NO[C@@H]1NC[C@]1(O)CC

| product | barrier (kJ/mol) | reaction energy (kJ/mol) | kind |
|---|---|---|---|
| CCC1(O)C=NC1.CN=O | 223 ± 3 | 136 ± 3 |  |
| C=C(O)CC.C=NOC=N | 289 ± 9 | 20 ± 3 | retro-[2+2] cycloaddition |
| C=NOC(NC)C(=O)CC | 325 ± 3 | -53 ± 3 |  |